Calculated reaction path (electronic energies, gas phase; from a machine-learned potential, ±0.02 eV)

CC1=C[C@@H]2OC(=O)[C@H]12 → CC1=CC=C1.O=C=O (retro-[2+2] cycloaddition)

Start (Å)
C -0.16 -1.73 1.06
C -0.25 -0.36 0.51
C -1.25 0.49 0.20
C -0.31 1.54 -0.34
O -0.03 1.38 -1.78
C 1.01 0.51 -1.52
O 1.72 -0.03 -2.30
C 0.84 0.57 -0.00
H 0.45 -1.74 1.97
H 0.32 -2.40 0.34
H -1.15 -2.12 1.31
H -2.32 0.43 0.23
H -0.34 2.58 -0.06
H 1.72 0.80 0.60

Saddle point (Å), 1.64 eV above the start
C -0.08 -1.71 0.82
C -0.15 -0.26 0.56
C -1.21 0.75 0.67
C -0.36 1.71 0.22
O 0.07 1.15 -2.21
C 0.79 0.29 -1.74
O 1.49 -0.64 -2.01
C 0.76 0.66 0.01
H -0.16 -1.88 1.90
H 0.86 -2.12 0.46
H -0.91 -2.22 0.35
H -2.25 0.72 0.93
H -0.42 2.77 0.03
H 1.82 0.73 0.25

Product (Å), 0.75 eV from the start
C 0.08 -1.60 0.86
C -0.01 -0.13 0.71
C -1.18 0.89 0.84
C -0.33 1.89 0.58
O -0.14 0.73 -2.77
C 0.43 -0.26 -2.54
O 1.01 -1.24 -2.34
C 0.84 0.88 0.45
H -0.23 -1.91 1.85
H 1.10 -1.94 0.69
H -0.57 -2.11 0.14
H -2.24 0.82 1.05
H -0.42 2.96 0.48
H 1.90 0.95 0.25

Changing bonds at start, saddle and product (Å; atoms numbered as listed): C4–O5 1.48, 2.53, 3.55; C6–C8 1.52, 1.79, 3.22


CNCC(F)(CCl)NC#N → CN/C=C(/CCl)NC#N.F (loss of hydrogen fluoride)

Start (Å)
C 1.22 -1.49 2.14
N 0.17 -0.95 1.28
C 0.69 -0.46 0.02
C -0.43 0.25 -0.74
F -1.36 -0.73 -1.10
C 0.13 0.85 -2.02
Cl -1.11 1.52 -3.09
N -1.01 1.20 0.15
C -2.16 1.83 -0.16
N -3.14 2.42 -0.36
H 1.82 -2.27 1.66
H 1.89 -0.68 2.43
H 0.78 -1.89 3.05
H -0.51 -1.68 1.10
H 1.48 0.26 0.23
H 1.09 -1.25 -0.62
H 0.82 1.65 -1.77
H 0.65 0.07 -2.57
H -0.99 0.83 1.10

Saddle point (Å), 2.07 eV above the start
C 1.54 -1.60 1.36
N 1.57 -0.42 0.51
C 0.46 0.48 0.73
C -0.53 0.41 -0.31
F 0.17 2.48 -0.66
C -1.88 1.01 -0.16
Cl -2.97 -0.32 0.35
N -0.20 -0.26 -1.40
C -0.91 -0.26 -2.54
N -1.54 -0.29 -3.51
H 0.65 -2.19 1.13
H 2.42 -2.22 1.16
H 1.52 -1.36 2.43
H 2.45 0.08 0.63
H 0.04 0.52 1.73
H 0.65 1.62 0.31
H -1.87 1.77 0.60
H -2.25 1.41 -1.10
H 0.74 -0.67 -1.35

Product (Å), 0.42 eV from the start
C 1.67 -1.58 1.41
N 1.56 -0.43 0.51
C 0.35 0.29 0.69
C -0.61 0.21 -0.25
F 0.89 3.08 -0.36
C -1.94 0.86 -0.12
Cl -3.20 -0.37 0.18
N -0.36 -0.55 -1.40
C -1.12 -0.46 -2.50
N -1.79 -0.39 -3.44
H 0.86 -2.28 1.18
H 2.61 -2.08 1.24
H 1.60 -1.31 2.47
H 2.35 0.19 0.66
H 0.13 0.80 1.63
H 0.65 2.20 -0.21
H -1.93 1.54 0.72
H -2.22 1.39 -1.03
H 0.57 -0.92 -1.46

Bond lengths, start to saddle to product (Å; atoms in order): C3–H16 1.10, 1.23, 2.13; C4–F5 1.40, 2.22, 3.24; F5–H16 2.55, 1.38, 0.93